Loss of ethane, calculated barrier and reaction energy (gas phase, no zero-point energy; products apart; closed-shell steps only; ±0.02 eV)

barrier, reaction energy in eV
- CC[Si](C)(O)NC → C=[Si](O)NC.CC: 3.78, +2.31
- C=C(C)C(F)(S)CC → C=C(C)C(F)=S.CC: 3.41, +0.55
- CC[Si](C)(O)NC → CC.CN[Si](C)=O: 2.62, +1.35
- CC/C(BOC)=N\NC → CC.CN=[N+]=C=[BH-]OC: 3.40, +1.41
- CCC(O)(O)P → CC.O=C(O)P: 3.56, -0.10
- CCC(C)(O)CCOC=O → CC.CC(=O)CCOC=O: 3.76, +0.40